Computed reactions and their energies (gas phase, no zero-point energy; products apart; closed-shell steps only; ±0.6 kcal/mol)

reaction, reaction energy (kcal/mol)
CC(C)(Br)C1(F)CC1 -> Br.C=C(C)C1(F)CC1 | 22.5
CC(C)(Br)C1(F)CC1 -> CC(CBr)C1(F)CC1 | 1.9
CC(C)(Br)C1(F)CC1 -> C=C(CF)C(C)(C)Br | -4.6
CC(C)(Br)C1(F)CC1 -> CC(C)(Br)C1=CC1.F | 36.6
CC(C)(Br)C1(F)CC1 -> CC1(Br)CC12CC2.F | 27.9
C/C=C(\CC)N(C)C#CNC -> C/C=C1\CCC([C]NC)N1C | -11.4
C/C=C(\CC)N(C)C#CNC -> C/C=C(\CC)N(C)[C]/C=N\C | 7.2
N#COC#CP1CC1 -> C/C=P/C#COC#N | 1.0
C=C1CCC(=N)C1=C -> N=C1CCC2=C1CC2 | 16.8
C=C1CCC(=N)C1=C -> C=C(C#N)C(=C)CC | -1.2
C=C1CCC(=N)C1=C -> C#CC(=C)C(=N)CC | 28.8